Calculated start, saddle point and product (gas phase, no zero-point energy; machine-learned potential, ±0.7 kcal/mol)

NSNN1CC=CC(=O)C1 → N.O=C1C=CCN(N=S)C1 (loss of ammonia)

Start (Å)
N 0.22 3.10 0.23
S -0.11 2.34 -1.25
N -1.23 1.14 -0.91
N -0.84 -0.10 -0.32
C -0.23 -0.94 -1.33
C 0.16 -2.26 -0.74
C 0.33 -2.45 0.57
C 0.23 -1.31 1.50
O 0.39 -1.42 2.70
C 0.01 0.04 0.86
H 1.17 2.99 0.54
H -0.04 4.08 0.22
H -2.08 1.47 -0.49
H -0.95 -1.08 -2.13
H 0.66 -0.46 -1.77
H 0.30 -3.08 -1.44
H 0.59 -3.41 0.99
H 1.00 0.45 0.60
H -0.46 0.71 1.58

Saddle point (Å), 49.6 kcal/mol above the start
N -0.38 3.13 0.29
S 0.19 2.30 -1.21
N -1.10 1.17 -0.88
N -0.70 -0.07 -0.35
C -0.24 -0.97 -1.40
C 0.09 -2.32 -0.86
C 0.35 -2.54 0.44
C 0.40 -1.41 1.38
O 0.64 -1.55 2.56
C 0.21 -0.03 0.77
H 0.24 3.07 1.09
H -0.70 4.08 0.15
H -1.18 2.26 0.19
H -1.03 -1.03 -2.14
H 0.65 -0.56 -1.91
H 0.11 -3.14 -1.57
H 0.57 -3.52 0.83
H 1.21 0.35 0.49
H -0.20 0.61 1.55

Product (Å), 5.0 kcal/mol from the start
N -1.26 4.48 1.79
S -0.70 2.08 -0.39
N -0.69 0.76 -1.31
N -0.03 -0.30 -0.95
C 0.07 -1.34 -1.95
C 0.16 -2.70 -1.34
C 0.49 -2.92 -0.07
C 0.85 -1.80 0.82
O 1.26 -1.98 1.95
C 0.75 -0.39 0.28
H -0.76 4.28 2.64
H -1.65 5.41 1.88
H -2.04 3.84 1.75
H -0.81 -1.25 -2.58
H 0.95 -1.17 -2.59
H -0.03 -3.54 -2.01
H 0.55 -3.91 0.36
H 1.76 0.01 0.12
H 0.27 0.25 1.02

Bond lengths, start to saddle to product (Å; atoms in order): N1-S2 1.70, 1.81, 3.28; N3-H13 1.01, 1.53, 4.55; N1-H13 2.92, 1.18, 1.01